Addition: 4 computed examples (electronic energies, gas phase; relative to separate molecules; closed-shell steps only; machine-learned potential)

(barrier, reaction energy; kcal/mol)
C=P.N#CN | N#CNCP | 42.2 ± 0.4 | -16.2 ± 0.3
N#CCCO.c1c[nH]cn1 | N=C(CCO)C1N=CC=N1 | 52.5 ± 0.7 | 7.4 ± 0.7
BO.N#Cc1ccc(N)cc1 | BOC1(C#N)C=CC(N)=CC1 | 71.2 ± 0.8 | 28.4 ± 0.8
CO.CP(C)C#N | CO/N=C/P(C)C | 82.0 ± 0.5 | 29.8 ± 0.5